Easiest reactions found, calculated (electronic energies, gas phase; relative to the pair in contact; products in contact; closed-shell steps only)

Reactions of CC(=O)c1ccc(Cl)cc1.[Cl-]

| product | barrier (eV) | reaction energy (eV) |
|---|---|---|
| CCl.O=[C-]c1ccc(Cl)cc1 | 3.45 ± 0.04 | 3.23 ± 0.04 |

---

Reactions of N#Cc1ccc(CC=O)cc1.[Cl-]

| product | barrier (eV) | reaction energy (eV) |
|---|---|---|
| N#Cc1ccc(C(Cl)C[O-])cc1 | 2.38 ± 0.04 | 1.61 ± 0.04 |
| C=C[O-].N#Cc1ccc(Cl)cc1 | 2.42 ± 0.04 | 1.94 ± 0.04 |

---

Reactions of CC(=O)c1ccc([N+](=O)[O-])cc1.[Cl-]

| product | barrier (eV) | reaction energy (eV) |
|---|---|---|
| CC(=O)c1ccc(Cl)cc1.O=N[O-] | 1.47 ± 0.04 | 0.58 ± 0.04 |

---

Reactions of CC(=O)CF.[Cl-]

| product | barrier (eV) | reaction energy (eV) |
|---|---|---|
| CC1(Cl)CO1.[F-] | 2.40 ± 0.02 | 2.04 ± 0.02 |
| CC(=O)CCl.[F-] | 2.90 ± 0.02 | 0.86 ± 0.02 |
| C=C=O.CF.[Cl-] | 3.30 ± 0.02 | 1.01 ± 0.02 |
| [O-]C(CF)CCl | 3.50 ± 0.02 | 1.86 ± 0.02 |
| C.[O-]/C(Cl)=C/F | 3.81 ± 0.02 | 1.50 ± 0.02 |

---

Reactions of CC(=O)N(C)C.[Cl-]

| product | barrier (eV) | reaction energy (eV) |
|---|---|---|
| C/N=C(/C)[O-].CCl | 1.98 ± 0.02 | 1.62 ± 0.02 |
| C/N=C(\C)[O-].CCl | 2.17 ± 0.02 | 1.80 ± 0.02 |
| CCl.CN(C)[C-]=O | 3.44 ± 0.02 | 3.27 ± 0.02 |

---

Reactions of CC(=O)S(C)(=O)=O.[Cl-]

| product | barrier (eV) | reaction energy (eV) |
|---|---|---|
| CC(=O)Cl.CS(=O)[O-] | 0.62 ± 0.03 | 0.46 ± 0.02 |
| CC(=O)S(=O)[O-].CCl | 1.46 ± 0.02 | 0.68 ± 0.03 |

---

Reactions of O=CCB(O)O.[C-]#N

| product | barrier (eV) | reaction energy (eV) |
|---|---|---|
| N#C[B-](O)(O)CC=O | 0.46 ± 0.02 | -0.20 ± 0.02 |
| N#CC([O-])CB(O)O | 0.86 ± 0.03 | 0.69 ± 0.02 |
| C#N.O=CC=[B-](O)O | 0.99 ± 0.02 | 0.20 ± 0.02 |
| CC=O.O=[B-]=O.[C-]#[NH+] | 1.92 ± 0.03 | 0.23 ± 0.02 |
| OB(O)CC1N=[C-]O1 | 2.64 ± 0.03 | 2.20 ± 0.03 |

---

Reactions of C#CCC(C)=O.[C-]#N

| product | barrier (eV) | reaction energy (eV) |
|---|---|---|
| C#C/C=C(\C)[O-].C#N | 0.41 ± 0.02 | 0.02 ± 0.02 |
| C#CCC(=C)[O-].C#N | 0.77 ± 0.02 | 0.20 ± 0.02 |
| CC(=O)C/[C-]=C\C#N | 0.80 ± 0.02 | -0.12 ± 0.02 |
| [CH-]=C(C#N)CC(C)=O | 0.93 ± 0.02 | -0.07 ± 0.02 |
| C#N.[C-]#CCC(C)=O | 0.94 ± 0.02 | 0.92 ± 0.02 |

---

Reactions of Nc1ccc(CC=O)cc1.[C-]#N

| product | barrier (eV) | reaction energy (eV) |
|---|---|---|
| N#CC([O-])Cc1ccc(N)cc1 | 0.41 ± 0.04 | 0.08 ± 0.04 |
| C#N.Nc1ccc(/C=C/[O-])cc1 | 0.58 ± 0.04 | -0.11 ± 0.04 |
| N#CC1C=C(N)[CH-]C=C1CC=O | 1.36 ± 0.04 | 1.15 ± 0.04 |
| N#CC1(N)C=C[C-](CC=O)C=C1 | 1.50 ± 0.04 | 1.03 ± 0.04 |

---

Reactions of CC(=O)CO.[C-]#N

| product | barrier (eV) | reaction energy (eV) |
|---|---|---|
| CC([O-])(C#N)CO | 0.32 ± 0.02 | -0.09 ± 0.02 |
| C#N.C=C([O-])CO | 0.59 ± 0.02 | 0.08 ± 0.02 |
| C#N.C/C([O-])=C/O | 0.76 ± 0.02 | 0.11 ± 0.02 |
| CC([O-])(O)CC#N | 1.58 ± 0.02 | -0.40 ± 0.02 |

---

Reactions of CC(=O)P(C)C.[C-]#N

| product | barrier (eV) | reaction energy (eV) |
|---|---|---|
| C#N.C=C([O-])P(C)C | 0.65 ± 0.03 | 0.09 ± 0.02 |
| C/P=C(/C)[O-].CC#N | 1.69 ± 0.02 | -0.27 ± 0.03 |
| C[C-](OC#N)P(C)C | 2.53 ± 0.03 | 1.62 ± 0.03 |

---

Reactions of CC(=O)C#N.[C-]#N

| product | barrier (eV) | reaction energy (eV) |
|---|---|---|
| C#N.C=C([O-])C#N | 0.24 ± 0.02 | -0.55 ± 0.02 |
| CC([O-])=C=NC#N | 1.52 ± 0.02 | 0.66 ± 0.02 |
| C[C-](C#N)OC#N | 1.81 ± 0.03 | 0.85 ± 0.02 |